Easiest reactions found, calculated (electronic energies, gas phase; reactants and products apart; closed-shell steps only; machine-learned potential)

C/C=C1/N=CS1.NNC(O)CO

| product | reaction energy (kJ/mol) | barrier (kJ/mol) |
|---|---|---|
| CCC1=N[C@@H](N(N)[C@H](O)CO)S1 | -115 ± 4 | 202 ± 4 |
| C[C@@H](O[C@H](CO)NN)[C@@H]1N=CS1 | -51 ± 4 | 222 ± 4 |

C[BH-](C)C1CC1=[N+](C)C

| product | reaction energy (kJ/mol) | barrier (kJ/mol) |
|---|---|---|
| C=C(CB(C)C)N(C)C | -201 ± 3 | 44 ± 3 |

C#CCCO.COC#N

| product | reaction energy (kJ/mol) | barrier (kJ/mol) |
|---|---|---|
| CO/C(=C\C#N)CCO | -200 ± 3 | 197 ± 3 |
| CO/C=C(\C#N)CCO | -197 ± 3 | 202 ± 3 |
| C/C(=C\N=C=O)CCO | -281 ± 3 | 274 ± 3 |

C[C@@H]1C[C@H](C(=O)F)O1

| product | reaction energy (kJ/mol) | barrier (kJ/mol) |
|---|---|---|
| C=CC(=O)F.CC=O | 18 ± 2 | 250 ± 9 |
| C=CCC(O)C(=O)F | -30 ± 2 | 261 ± 2 |
| C=CC.O=CC(=O)F | 67 ± 2 | 262 ± 2 |
| CC1CC(=C=O)O1.F | 180 ± 2 | 279 ± 2 |
| C[C@@H]1C[C@H](F)O1.[C-]#[O+] | 36 ± 2 | 304 ± 2 |
| C/C=C/C(O)C(=O)F | -31 ± 2 | 374 ± 2 |

O=C(Br)[C@@]1(Cl)C[C@H](Br)CO1

| product | reaction energy (kJ/mol) | barrier (kJ/mol) |
|---|---|---|
| Cl.O=C(Br)C1=CC(Br)CO1 | 55 ± 3 | 190 ± 3 |
| Br.O=C(Br)C1(Cl)C=CCO1 | 78 ± 3 | 250 ± 3 |
| Br.O=C(Br)C1(Cl)CC=CO1 | 75 ± 3 | 258 ± 3 |
| O=CC(Br)C/C(Cl)=C(\O)Br | 56 ± 3 | 293 ± 3 |
| O=C(Br)C(=O)CC(Br)CCl | -9 ± 3 | 295 ± 3 |
| O=C(Br)[C@]1(Cl)OCC[C@H]1Br | 8 ± 3 | 337 ± 3 |
| C=C(Br)CC(O)(Cl)C(=O)Br | 28 ± 3 | 355 ± 3 |

CC[SiH](C(C)=S)N(C)CO

| product | reaction energy (kJ/mol) | barrier (kJ/mol) |
|---|---|---|
| C=O.CC[SiH](NC)C(C)=S | 87 ± 3 | 198 ± 3 |
| CC/[Si](=C(/C)S)N(C)CO | 99 ± 3 | 246 ± 9 |
| C=C(S)[SiH](CC)N(C)CO | 10 ± 3 | 265 ± 3 |
| C/N=C/O.CC[SiH2]C(C)=S | 134 ± 3 | 330 ± 3 |
| C.CC[SiH]1C(=S)OCN1C | 34 ± 3 | 369 ± 3 |